Calculated reactions, lowest barriers found (gas phase, electronic energies; products apart; from a machine-learned potential)

CNN1C=CS1

| product | barrier (eV) | reaction energy (eV) |
|---|---|---|
| CN/N=C/C=S | 0.23 ± 0.02 | -1.09 ± 0.02 |

CC1=C[C@@H]2C[C@H]1N2

| product | barrier (eV) | reaction energy (eV) |
|---|---|---|
| C[C@]12C=CC[C@H]1N2 | 1.54 ± 0.09 | -0.90 ± 0.02 |
| CC1=CN[C@H]2C[C@@H]12 | 1.65 ± 0.09 | -0.87 ± 0.02 |

CC1=NC(C)(F)OC1

| product | barrier (eV) | reaction energy (eV) |
|---|---|---|
| Cc1coc(C)n1.F | 2.07 ± 0.03 | +0.11 ± 0.02 |
| C=C1N=C(C)CO1.F | 2.22 ± 0.03 | +0.89 ± 0.02 |
| C/C(F)=N/C(C)C=O | 2.68 ± 0.02 | +0.52 ± 0.02 |
| C=C1COC(C)(F)N1 | 3.27 ± 0.02 | +0.32 ± 0.03 |
| C.Cc1coc(F)n1 | 3.52 ± 0.02 | +0.71 ± 0.02 |
| CC(=O)/N=C(/C)CF | 3.84 ± 0.02 | +0.39 ± 0.02 |
| C=C(CO)/N=C(/C)F | 4.74 ± 0.02 | +0.94 ± 0.02 |

NSCCN1NO1

| product | barrier (eV) | reaction energy (eV) |
|---|---|---|
| NSCC/N=[NH+]/[O-] | 1.23 ± 0.09 | -1.78 ± 0.02 |